Computed reactant, transition state and product (gas phase, electronic energies; machine-learned potential, ±2 kJ/mol)

CO/N=C/N(N)S → CO/N=C/N([NH3+])[S-] ([1,3] hydrogen shift)

Start (Å)
C -1.55 1.95 -1.08
O -0.24 1.65 -0.62
N -0.19 0.27 -0.35
C 0.95 -0.03 0.15
N 1.25 -1.35 0.45
N 0.21 -2.30 0.31
S 2.33 -1.61 1.73
H -1.55 3.02 -1.27
H -2.29 1.71 -0.31
H -1.77 1.40 -1.99
H 1.72 0.70 0.34
H -0.66 -1.84 0.58
H 0.13 -2.49 -0.68
H 1.56 -1.21 2.76

Saddle point (Å), 130 kJ/mol above the start
C -1.59 1.97 -0.94
O -0.23 1.72 -0.61
N -0.11 0.37 -0.28
C 1.10 0.07 -0.01
N 1.45 -1.24 0.28
N 0.28 -2.04 0.60
S 2.34 -1.45 1.83
H -1.64 3.03 -1.18
H -2.24 1.75 -0.09
H -1.90 1.38 -1.80
H 1.92 0.78 -0.02
H -0.56 -1.46 0.50
H 0.24 -2.84 -0.02
H 0.84 -2.19 1.74

Product (Å), 91 kJ/mol from the start
C -1.67 2.00 -0.50
O -0.28 1.74 -0.42
N -0.09 0.38 -0.19
C 1.15 0.10 -0.08
N 1.55 -1.22 0.07
N 0.37 -2.03 0.28
S 2.59 -1.53 1.48
H -1.76 3.07 -0.65
H -2.17 1.70 0.42
H -2.11 1.47 -1.35
H 1.96 0.82 -0.11
H -0.32 -1.86 -0.46
H 0.71 -2.99 0.32
H -0.03 -1.79 1.20

Changing bonds at start, saddle and product (Å; atoms numbered as listed): S7–H14 1.35, 1.67, 2.65; N6–H14 3.00, 1.28, 1.03


O=C(F)C1(Br)OCCS1 → [O-]/C(F)=C1/OCC[S+]1Br ([1,2] shift of a group)

Start (Å)
O 1.26 -2.76 -0.47
C 0.44 -2.01 -0.86
F -0.58 -2.40 -1.62
C 0.39 -0.52 -0.61
Br 1.32 0.22 -2.24
O -0.89 -0.07 -0.55
C -0.90 1.21 0.09
C -0.10 1.06 1.37
S 1.28 -0.03 0.90
H -0.45 1.95 -0.57
H -1.94 1.45 0.27
H 0.30 2.01 1.72
H -0.68 0.59 2.16

Saddle point (Å), 127 kJ/mol above the start
O 1.40 -2.80 -0.64
C 0.44 -2.15 -0.88
F -0.47 -2.48 -1.78
C 0.10 -0.88 -0.19
Br 1.65 1.28 -1.73
O -1.04 -0.31 -0.43
C -1.07 1.05 0.11
C 0.00 1.16 1.19
S 1.15 -0.21 0.89
H -0.84 1.69 -0.73
H -2.08 1.19 0.49
H 0.57 2.08 1.08
H -0.38 1.06 2.21

Product (Å), 80 kJ/mol from the start
O 1.30 -2.86 -0.66
C 0.28 -2.28 -0.71
F -0.83 -2.81 -1.24
C 0.02 -0.93 -0.20
Br 2.40 1.71 -0.96
O -1.14 -0.32 -0.47
C -1.07 1.06 -0.07
C -0.01 1.17 1.02
S 1.23 -0.04 0.49
H -0.78 1.65 -0.94
H -2.05 1.35 0.28
H 0.46 2.15 1.07
H -0.37 0.85 1.99

Changing bonds at start, saddle and product (Å; atoms numbered as listed): C4–Br5 2.01, 3.07, 3.64; Br5–S9 3.15, 3.06, 2.56